CO/C=C/CCl with 9 partners: lowest computed barriers found (gas phase, electronic energies; relative to separate molecules; products in contact; closed-shell steps only; ±0.7 kcal/mol)

| partner | products | barrier (kcal/mol) | reaction energy (kcal/mol) |
|---|---|---|---|
| methylborane | CBC(CCl)COC | -4 | -31 |
| boron trifluoride | CO[C@H](F)[C@H](CCl)B(F)F | 23 | 14 |
| 1-methoxybutadiene | CO[C@H]1C=CC[C@H](OC)[C@H]1CCl | 25 | -38 |
| vinyl alcohol | COC(CC=O)CCCl | 28 | -28 |
| acetic acid | COC(CCCl)OC(C)=O | 30 | -18 |
| furan | CO[C@H]1[C@H](CCl)[C@@H]2C=C[C@H]1O2 | 31 | -9 |
| hydroxylamine | COC(CCCl)ON | 46 | -20 |
| hydrazine | COC(CCCl)NN | 47 | -23 |
| N,N-dimethylvinylamine | C=CC=O.CCC=[N+](C)C.[Cl-] | 70 | -17 |